Calculated reactions, lowest barriers found (electronic energies, gas phase; products apart; closed-shell steps only; machine-learned potential)

reactant: CNN/C(=C(\C)O)C(N)N
product: CNN/C(=C\N)C(C)=O.N
reaction energy: -3.4 ± 0.7 kcal/mol
barrier: 20.8 ± 0.7 kcal/mol

reactant: CNN/C(=C(\C)O)C(N)N
product: C/C(O)=C(\N)C(N)N.C=N
reaction energy: -2.5 ± 0.7 kcal/mol
barrier: 74.8 ± 0.7 kcal/mol

reactant: CNN/C(=C(\C)O)C(N)N
product: C/N=[NH+]/[C-](C(N)N)C(C)O
reaction energy: 12.7 ± 0.7 kcal/mol
barrier: 85.5 ± 0.7 kcal/mol


reactant: C/C(Br)=C(/F)C(=O)F
product: C=C(Br)/C(F)=C(\O)F
reaction energy: 24.4 ± 0.6 kcal/mol
barrier: 44.5 ± 0.6 kcal/mol

reactant: C/C(Br)=C(/F)C(=O)F
product: C=C(Br)C(F)=C=O.F
reaction energy: 39.8 ± 0.6 kcal/mol
barrier: 65.4 ± 0.6 kcal/mol

reactant: C/C(Br)=C(/F)C(=O)F
product: O=C(F)[C@@]1(F)C[C@H]1Br
reaction energy: 11.1 ± 0.6 kcal/mol
barrier: 74.1 ± 2.1 kcal/mol


reactant: C=C([SiH3])NO
product: N=C([SiH3])CO
reaction energy: -35.1 ± 0.3 kcal/mol
barrier: 50.8 ± 0.3 kcal/mol

reactant: C=C([SiH3])NO
product: C/C([SiH3])=N/O
reaction energy: -14.2 ± 0.3 kcal/mol
barrier: 54.0 ± 0.4 kcal/mol

reactant: C=C([SiH3])NO
product: OC1([SiH3])CN1
reaction energy: -19.9 ± 0.4 kcal/mol
barrier: 61.9 ± 2.0 kcal/mol

reactant: C=C([SiH3])NO
product: CC(=[SiH2])NO
reaction energy: 18.3 ± 0.3 kcal/mol
barrier: 67.7 ± 0.3 kcal/mol

reactant: C=C([SiH3])NO
product: C=C=NO.[SiH4]
reaction energy: 33.4 ± 0.3 kcal/mol
barrier: 84.3 ± 0.3 kcal/mol


reactant: NC(Cc1ccncc1)c1ccc(F)cc1
product: Fc1ccc([C@@H]2CC3=CC=NC[C@@H]3N2)cc1
reaction energy: 22.0 ± 1.1 kcal/mol
barrier: 116.0 ± 1.2 kcal/mol


reactant: C[SiH2]C(O)CF
product: C=CO.C[SiH2]F
reaction energy: -27.2 ± 0.4 kcal/mol
barrier: 35.8 ± 0.4 kcal/mol

reactant: C[SiH2]C(O)CF
product: C[SiH](O)CCF
reaction energy: -46.0 ± 0.4 kcal/mol
barrier: 61.8 ± 0.4 kcal/mol

reactant: C[SiH2]C(O)CF
product: C=C(O)[SiH2]C.F
reaction energy: 6.5 ± 0.4 kcal/mol
barrier: 61.9 ± 0.4 kcal/mol

reactant: C[SiH2]C(O)CF
product: C[Si@@H]1O[C@H]1CF.[H][H]
reaction energy: 21.0 ± 0.4 kcal/mol
barrier: 65.3 ± 0.4 kcal/mol

reactant: C[SiH2]C(O)CF
product: C.FCC1O[SiH2]1
reaction energy: 17.9 ± 0.4 kcal/mol
barrier: 66.3 ± 0.4 kcal/mol

reactant: C[SiH2]C(O)CF
product: CF.C[SiH2]C=O
reaction energy: 21.9 ± 0.4 kcal/mol
barrier: 112.5 ± 0.4 kcal/mol


reactant: C/C=C1\C[BH2-][O+]=C1C
product: CCC1=C(C)OBC1
reaction energy: -30.6 ± 0.6 kcal/mol
barrier: 54.7 ± 0.6 kcal/mol